Computed reactions, easiest found (gas phase, electronic energies; closed-shell steps only; machine-learned potential, ±0.5 kcal/mol)

C#C[C@H]1CC[C@@H](CC=C)C1=O

| product | barrier (kcal/mol) | reaction energy (kcal/mol) | kind |
|---|---|---|---|
| C=CCC1CCc2ccoc21 | 67.0 | -21.8 |  |
| C#C[C@H]1CC[C@@]1(C=O)CC=C | 78.8 | 22.5 |  |